Calculated reactions, lowest barriers found (gas phase, electronic energies; relative to separate molecules; products apart, ions in contact; closed-shell steps only; from a machine-learned potential)

Start: C[C@@]1(P(O)O)C=N[C@@H]1O
  C/C(=C/N=C/O)P(O)O   barrier 24.0 ± 0.6 kcal/mol, energy change -14.3 ± 0.6 kcal/mol
  CC1=CNC1O.O=PO   barrier 27.0 ± 0.8 kcal/mol, energy change 14.7 ± 0.6 kcal/mol
  C[C@@]1(P([O-])[OH2+])C=N[C@@H]1O   barrier 44.1 ± 0.6 kcal/mol, energy change 29.8 ± 0.6 kcal/mol
  C/C(=C\N=C/O)P(O)O   barrier 46.2 ± 0.6 kcal/mol, energy change -11.3 ± 0.6 kcal/mol
  CC(C=N)(C=O)P(O)O   barrier 52.2 ± 0.6 kcal/mol, energy change -14.9 ± 0.6 kcal/mol
  C#N.C/C(=C/O)P(O)O   barrier 70.1 ± 0.6 kcal/mol, energy change 3.4 ± 0.6 kcal/mol

* * *

Start: CC1(C)C=CPC(O)C1=S
  CC1(C)C=CPS/C1=C\O   barrier 33.2 ± 0.7 kcal/mol, energy change -8.2 ± 0.7 kcal/mol
  CC1(C)C=CP2[C@@H](O)[C@]21S   barrier 52.2 ± 0.8 kcal/mol, energy change 3.0 ± 0.7 kcal/mol
  CC1(C)C=CP=CC1=S.O   barrier 56.0 ± 0.7 kcal/mol, energy change 5.4 ± 0.7 kcal/mol
  CC1(C)C(=S)[C@@H]2O[C@H]1CP2   barrier 70.0 ± 0.7 kcal/mol, energy change -6.8 ± 0.7 kcal/mol
  CC(C)(/C=C\P)C(=S)C=O   barrier 83.9 ± 0.7 kcal/mol, energy change 20.8 ± 0.7 kcal/mol

* * *

Start: CCC(=N)[SiH3].FCOC1=CN1
  CC[C@@](N)([SiH3])[C@H]1N=C1OCF   barrier 0.1 ± 0.8 kcal/mol, energy change -58.9 ± 0.8 kcal/mol
  CCC(=N)[SiH2][NH+]1[CH-]C1OCF   barrier 16.6 ± 0.8 kcal/mol, energy change -36.1 ± 0.8 kcal/mol

* * *

Start: C/N=C/CC=O.NC=C=C(N)F
  C/N=C/CCOC(N)(F)C#CN   barrier 36.1 ± 0.9 kcal/mol, energy change -12.7 ± 0.8 kcal/mol

* * *

Start: CC1(S)OCC(=O)P1
  CC(=S)PC(=O)CO   barrier 40.4 ± 0.6 kcal/mol, energy change 6.5 ± 0.6 kcal/mol
  CC(=S)OCC(=O)P   barrier 43.9 ± 0.6 kcal/mol, energy change 5.2 ± 0.6 kcal/mol
  CC(=S)OCC(O)=P   barrier 47.9 ± 0.6 kcal/mol, energy change 9.8 ± 0.6 kcal/mol
  C/C(S)=P/C(=O)CO   barrier 51.1 ± 0.6 kcal/mol, energy change 4.1 ± 0.6 kcal/mol
  CC1(S)OCC(O)=P1   barrier 58.6 ± 0.6 kcal/mol, energy change 3.9 ± 0.6 kcal/mol

* * *

Start: C=C1OC(C)(CN)N=C[SiH2]1
  C=C1OC(C)=NC[SiH2]1.C=N   barrier 45.4 ± 0.7 kcal/mol, energy change 15.4 ± 0.7 kcal/mol
  C/C(CN)=N/C1CC(=O)[SiH2]1   barrier 50.6 ± 0.8 kcal/mol, energy change 7.7 ± 0.7 kcal/mol
  C[C@@]12CN[C@@](C)(O1)[SiH2]C=N2   barrier 56.6 ± 0.7 kcal/mol, energy change -14.1 ± 0.7 kcal/mol
  C[C@@]12CNC[C@H](O1)[SiH2]C=N2   barrier 104.7 ± 0.7 kcal/mol, energy change 22.6 ± 0.7 kcal/mol
  C=C1OC(C)N=C[SiH2]1.C=N   barrier 104.8 ± 0.7 kcal/mol, energy change 26.7 ± 0.7 kcal/mol

* * *

Start: C=C1ON(O)C1=C.N=CC(=O)SN
  NSC(=O)C1CC2=C(CN1)N(O)O2   barrier 16.2 ± 0.9 kcal/mol, energy change -24.3 ± 0.9 kcal/mol
  N=CC1(SN)CC2=C(CO1)ON2O   barrier 36.0 ± 0.9 kcal/mol, energy change -1.2 ± 0.9 kcal/mol
  C=C1O[N+](O)=C1C.N=C=C([O-])SN   barrier 49.8 ± 2.2 kcal/mol, energy change 48.3 ± 2.2 kcal/mol
  CC1=C(CNSC(=O)C=N)ON1O   barrier 54.8 ± 1.0 kcal/mol, energy change -14.7 ± 0.9 kcal/mol

* * *

Start: CPN(C)C(=O)[C@@H]1O[C@H]1C
  C[C@@H]1O[C@H]1[C@@]1(O)N(C)P1C   barrier 54.6 ± 0.8 kcal/mol, energy change 24.9 ± 0.7 kcal/mol
  CCC(=O)C(=O)N(C)PC   barrier 57.8 ± 2.1 kcal/mol, energy change -23.4 ± 0.7 kcal/mol
  C=CC(O)C(=O)N(C)PC   barrier 61.4 ± 0.7 kcal/mol, energy change -11.0 ± 0.7 kcal/mol
  CPN(C)/C(O)=C1\OC1C   barrier 66.3 ± 0.7 kcal/mol, energy change 35.0 ± 0.7 kcal/mol

* * *

Start: NSCSC=O
  O=CNSCS   barrier 38.2 ± 0.4 kcal/mol, energy change -3.9 ± 0.4 kcal/mol
  OC1NSCS1   barrier 42.2 ± 0.5 kcal/mol, energy change 1.9 ± 0.4 kcal/mol
  NSCOC=S   barrier 46.5 ± 0.4 kcal/mol, energy change 13.0 ± 0.4 kcal/mol
  NC1OSCS1   barrier 61.8 ± 2.0 kcal/mol, energy change 8.9 ± 0.4 kcal/mol
  NCSSC=O   barrier 64.4 ± 0.5 kcal/mol, energy change -9.1 ± 0.4 kcal/mol

* * *

Start: NCC1COC(C=O)=N1
  O=C[C@@]12NC[C@@H](CO1)N2   barrier 63.5 ± 0.6 kcal/mol, energy change 7.9 ± 0.6 kcal/mol
  C=N.O=CC1N=CCO1   barrier 64.0 ± 0.6 kcal/mol, energy change 34.3 ± 0.6 kcal/mol
  NCC1CO[C]N1.[C-]#[O+]   barrier 66.6 ± 0.6 kcal/mol, energy change 27.0 ± 0.6 kcal/mol
  C/C(CN)=N\C(=O)C=O   barrier 66.9 ± 0.7 kcal/mol, energy change 0.2 ± 0.6 kcal/mol
  C=N.[O-]/C=C1/[NH+]=CCO1   barrier 77.8 ± 0.6 kcal/mol, energy change 63.3 ± 0.6 kcal/mol
  NCC1=N/C(=C/O)OC1   barrier 89.0 ± 0.6 kcal/mol, energy change 7.5 ± 0.6 kcal/mol
  C=N.O=CC1=NCCO1   barrier 105.8 ± 0.7 kcal/mol, energy change 26.0 ± 0.6 kcal/mol

* * *

Start: C=CN[C@@]1(CC)SP[C@H]1C
  C=C/[NH+]=C(\CC)C(C)P[S-]   barrier 17.6 ± 0.7 kcal/mol, energy change 4.6 ± 0.7 kcal/mol

* * *

Start: C=CC(N)OC#N
  C=CC=N.N=C=O   barrier 8.6 ± 0.5 kcal/mol, energy change -7.9 ± 0.5 kcal/mol
  N/C=C/CN=C=O   barrier 9.1 ± 0.6 kcal/mol, energy change -21.5 ± 0.5 kcal/mol
  C=C=CN.N=C=O   barrier 30.2 ± 0.5 kcal/mol, energy change 10.4 ± 0.5 kcal/mol